Isomers by computed energy, kJ/mol (gas phase, electronic energies; best shapes found; ±3 kJ/mol)

C/N=C/C(CN)N(C)N < CN/C=C(\CN)N(C)N < CN(N)C1(CN)CN1C < CNCC1(N(C)N)CN1 < CN[C]C(CN)N(C)N < C=[NH+][CH-]C(CN)N(C)N
0, 16, 64, 65, 135, 137